Lowest calculated barriers found (gas phase, no zero-point energy; products apart; from a machine-learned potential, ±0.5 kcal/mol)

CCCB(O)CO

| product | barrier (kcal/mol) | reaction energy (kcal/mol) |
|---|---|---|
| C=CC.OBCO | 50.8 | +32.4 |
| CCCCB(O)O | 61.1 | -39.6 |
| CCC.O=BCO | 65.5 | +16.8 |
| C=O.CCCBO | 95.1 | +28.3 |